Easiest reactions found, calculated (gas phase, electronic energies; relative to the pair in contact; products in contact; from a machine-learned potential)

reaction, barrier, reaction energy (eV)
COOC.[Cl-]>>C=O.CO.[Cl-],1.54 ± 0.02,-2.59 ± 0.02
COOC.[Cl-]>>CCl.CO[O-],1.84 ± 0.02,1.71 ± 0.02
COOC.[Cl-]>>COCl.C[O-],1.88 ± 0.02,1.54 ± 0.02
COOCCC(C)=O.[Cl-]>>CC(=O)CCOCO.[Cl-],1.29 ± 0.03,-2.95 ± 0.03
COOCCC(C)=O.[Cl-]>>CC(=O)CC=O.CO.[Cl-],1.55 ± 0.09,-2.70 ± 0.03
COOCCC(C)=O.[Cl-]>>CC(=O)CCOCl.C[O-],1.75 ± 0.03,1.41 ± 0.03
COOCCC(C)=O.[Cl-]>>CC(=O)CCO[O-].CCl,1.95 ± 0.03,1.78 ± 0.03
C=CCOOC.[CH2-]C#N>>C=CC[O-].COCC#N,0.47 ± 0.03,-2.20 ± 0.03
C=CCOOC.[CH2-]C#N>>COOC[CH-]CCC#N,0.51 ± 0.03,-0.13 ± 0.03
C=CCOOC.[CH2-]C#N>>C=CCOCC#N.C[O-],0.52 ± 0.03,-1.95 ± 0.03
C=CCOOC.[CH2-]C#N>>C=CC([O-])OC.CC#N,0.58 ± 0.03,-3.28 ± 0.03
C=CCOOC.[CH2-]C#N>>[CH2-]C(CC#N)COOC,0.82 ± 0.03,0.34 ± 0.03
C=CCOOC.[CH2-]C#N>>C=[C-]COOC.CC#N,0.94 ± 0.03,0.72 ± 0.03
COOC[SiH3].O=P([O-])(O)O>>CO.O=C[SiH3].O=P([O-])(O)O,1.00 ± 0.03,-2.41 ± 0.03
COOC[SiH3].O=P([O-])(O)O>>CO[SiH2]CO.O=P([O-])(O)O,1.23 ± 0.03,-3.99 ± 0.03
COOC.O=P([O-])(O)O>>C=O.CO.O=P([O-])(O)O,1.66 ± 0.03,-2.55 ± 0.03
COOC.O=P([O-])(O)O>>COO.COP(=O)([O-])O,2.09 ± 0.03,-0.15 ± 0.03
COOC.O=P([O-])(O)O>>COP(=O)(O)O.CO[O-],2.11 ± 0.03,1.91 ± 0.03
COOCc1ccc(C(F)(F)F)cc1.[F-]>>COC([O-])c1ccc(C(F)(F)F)cc1.F,0.33 ± 0.05,-3.29 ± 0.05
COOCc1ccc(C(F)(F)F)cc1.[F-]>>C=O.OCc1ccc(C(F)(F)F)cc1.[F-],0.85 ± 0.05,-2.82 ± 0.05
COOCc1ccc(C(F)(F)F)cc1.[F-]>>CO[O-].FCc1ccc(C(F)(F)F)cc1,1.36 ± 0.05,0.71 ± 0.05
COOCc1ccc(C(F)(F)F)cc1.[F-]>>CF.[O-]OCc1ccc(C(F)(F)F)cc1,1.54 ± 0.05,0.86 ± 0.05
COOCc1ccc(C(F)(F)F)cc1.[F-]>>COOCC1=C/C(=C/C(F)(F)F)C=C1.[F-],5.30 ± 0.05,1.59 ± 0.05